Partners for CN(C)CC(=O)Cl: lowest calculated barriers found (gas phase, electronic energies; relative to the pair in contact; products in contact; ±0.7 kcal/mol)

- cyanide → CN(C)CC(=O)C#N.[Cl-] (barrier 1 kcal/mol, reaction energy -26 kcal/mol)
- methoxymethyl cation → COC[N+](C)(C)CC(=O)Cl (barrier 3 kcal/mol, reaction energy -34 kcal/mol)
- acetate → CC(=O)O.CN(C)/C=C(\[O-])Cl (barrier 3 kcal/mol, reaction energy -2 kcal/mol)
- acetaldehyde enolate → C=CO.CN(C)/C=C(\[O-])Cl (barrier 4 kcal/mol, reaction energy -5 kcal/mol)
- borohydride → B.CN(C)CC=O.[Cl-] (barrier 8 kcal/mol, reaction energy -1 kcal/mol)
- bromide → CN(C)CC(=O)Br.[Cl-] (barrier 12 kcal/mol, reaction energy 11 kcal/mol)